[R]CBr with phosphaethene: calculated barriers for 7 substituents R (electronic energies, gas phase; relative to separate molecules; closed-shell steps only; lowest routes found; from a machine-learned potential)

R = mercapto: C=P.SCBr → SCCPBr

barrier, kcal/mol
C=P.CC#CCBr → CC#CCCPBr: 43 ± 1
C=P.OB(O)CBr → OB(O)CCPBr: 55 ± 2
BrCCc1ccccc1.C=P → BrPCCCc1ccccc1: 51 ± 1
C=P.CSCBr → CSCCPBr: 36 ± 1
C=P.COCBr → COCCPBr: 40 ± 1
C=P.SCBr → SCCPBr: 38 ± 1
C=P.OCBr → OCCPBr: 36 ± 1